Loss of methylamine, calculated (gas phase, electronic energies; products apart; closed-shell steps only)

(reaction energy, barrier; kcal/mol)
CNC(C)CC#N → C=CCC#N.CN: +22.3 ± 0.5, 74.2 ± 0.5
CNC(=O)/C=C(\C)O → CC(O)=C=C=O.CN: +47.7 ± 0.6, 72.7 ± 0.6
COC(C)COCN → CN.COC(C)C=O: +10.6 ± 0.6, 68.2 ± 0.6
C=C(C)CN → C#CC.CN: +37.4 ± 0.4, 106.6 ± 2.0
CNSSC → C=S=S.CN: +24.2 ± 0.4, 57.0 ± 2.0